Computed activation energies (gas phase, no zero-point energy; from a machine-learned potential, ±2 kJ/mol)

C[C@@H](S)[C@]1(N)CCS1
* CC(S)C(=N)CCS, Ea = 134 kJ/mol
* C/C(S)=C(\N)CCS, Ea = 156 kJ/mol
* C[C@@H]1SCC[C@@]1(N)S, Ea = 183 kJ/mol
* C=C.CC(S)C(N)=S, Ea = 251 kJ/mol  (retro-[2+2] cycloaddition)